Loss of ethane, calculated barrier and reaction energy (electronic energies, gas phase; products apart; closed-shell steps only; ±0.6 kcal/mol)

(barrier, reaction energy; kcal/mol)
CCOC(C=O)N(CC)CCl | CC.CCN(CCl)C(=O)C=O | 81.9 | -11.6
C=CC(O)(CC)C(C)=S | C=CC(=O)C(C)=S.CC | 89.7 | +13.0
C#CNC(C)CC | C#C/N=C/C.CC | 96.0 | +17.2
C=CSC(N)CC | C=CSC=N.CC | 106.8 | +18.0
C=CC(N)CC | C=CC=N.CC | 102.6 | +15.4
C#CNC(C)CC | C#C/N=C\C.CC | 96.5 | +17.6
CCC/C(B(C)ON)=C(/C)S | C=C(B(C)ON)C(C)=S.CC | 62.1 | +19.6
CCC(=N)SC(C)(Cl)COC | CC.COCC(C)(Cl)SC#N | 102.1 | +11.7
CCC(O)(CS)CBr | CC.O=C(CS)CBr | 86.0 | +13.4
CCC(C)(O)/C(O)=C(/C)O | CC.CC(=O)/C(O)=C(/C)O | 81.4 | +1.0
CCC(N)(Br)CC=N | CC.N=CCC(=N)Br | 108.3 | +21.7
CCC(S)C(=O)NC | CC.CNC(=O)C=S | 76.5 | +23.8